Computed reactions, easiest found (gas phase, electronic energies; ±0.3 kcal/mol)

CO[C@@]12C[C@@H]1O[C@H]2O

| product | barrier (kcal/mol) | reaction energy (kcal/mol) | kind |
|---|---|---|---|
| CO/C(=C\O)CC=O | 39.5 | -29.0 |  |
| CO[C@@]1(C=O)C[C@@H]1O | 39.8 | -20.2 |  |
| C[OH+][C-]1CC1OC=O | 70.3 | 48.9 |  |